Isomers by computed energy, kJ/mol (gas phase, no zero-point energy; best shapes found; from a machine-learned potential, ±3 kJ/mol)

[C-]#[N+]CCC(C)=O  0
CC1=C[C@@H]2N[C@@H]2O1  50
C=C1C[C@@H]2N[C@@H]2O1  64
CC(=O)CC1C=N1  93
C/C(O)=C/C1C=N1  118
C=C(O)CC1C=N1  136
C=C(C)OC1C=N1  170

CCO/C(=C/S)C(C)O  0
CCO[C@@H](C=S)[C@H](C)O  17
CCO[C@H]1CSO[C@H]1C  19
CCO[C@@H]1[C@H](C)O[C@H]1S  46

CC1(F)CNCCC1=N  0
CC1(F)CNCC=C1N  8
C=NCC(C)(F)C(=C)N  78
C=C[C@@H](N)[C@](C)(F)C=N  80
C=NCC/C(N)=C(\C)F  86
C=NC/C=C(/N)C(C)F  96
CC(F)CNCC=C=N  133
C[C@@]1(F)CN2CC[C@]21N  134

N#CCCCO  0
[C-]#[N+]CCCO  99
C1C[C@@H]2N[C@@H]2O1  110
OCCC1C=N1  192